Calculated reactions (gas phase, no zero-point energy; ±2 kJ/mol)

C/C=C\C#C[SiH](C)N
1. C=CC=C=C[SiH](C)N; barrier 221 kJ/mol  ([1,5] hydrogen shift)
2. C#C/C=C\C.C[SiH]=N; barrier 332 kJ/mol
3. C.C/C=C\C#C[SiH]=N; barrier 350 kJ/mol  (loss of methane)
4. C[SiH](N)/C=C1\C=CC1; barrier 425 kJ/mol